Isomers, calculated energies in eV (gas phase, electronic energies; best shapes found; machine-learned potential, ±0.03 eV)

C=C1CCC[C@H]1[C@@H](C)Br < C=C(/C(C)=C/C)C(C)Br ≈ C=C(CC)/C(C)=C/CBr < C=C(CC)C(=C)C(C)Br < CCC1=C(C(C)Br)CC1
0.00, 0.60, 0.60, 0.65, 0.82

CC(=O)/C=C/CCC=O < C=COC(C=C)C(C)=O < C=C/C=C(\C)OCC=O < C=CO[C@H]1C(=O)C[C@H]1C < C=CC1OCCOC1=C < C=CO/C(C=C)=C(\C)O < C=COC(C=C)C(=C)O
0.00, 0.81, 0.87, 1.03, 1.12, 1.15, 1.39

CC/N=C/[C@H](C)[C@@H](S)NN < CC/N=C/[C@H](C)[C@@H]([S-])[NH2+]N < CCN1C[C@H](C)[C@@H](S)NN1
0.00, 0.41, 0.52

C/C=C1/OCC=C1OCS < C=CC(=C=C(C)O)OCS < CC=C=C(/C=C/O)OCS < CC#C/C(=C\CO)OCS < CC1=C=C(OCS)CCO1 < CC#C[C@H](OCS)[C@@H]1CO1
0.00, 0.84, 0.96, 1.14, 1.17, 1.72